Calculated reaction energies (electronic energies, gas phase; reactants and products apart; machine-learned potential)

reaction, reaction energy (kcal/mol)
O[C@@H](S)[C@@H]1N[C@@H]1F>>F[C@H]1N[C@H]1C=S.O  11.3 ± 0.5
O[C@@H](S)[C@@H]1N[C@@H]1F>>O=C[C@@H]1N[C@@H]1F.S  11.2 ± 0.5
O[C@@H](S)[C@@H]1N[C@@H]1F>>N/C=C\F.OC=S  -1.7 ± 0.5
O[C@@H](S)[C@@H]1N[C@@H]1F>>FC1[CH-][NH2+]1.OC=S  60.5 ± 0.5
O[C@@H](S)[C@@H]1N[C@@H]1F>>F.O[C@@H](S)[C@H]1C=N1  21.7 ± 0.5
O[C@@H](S)[C@@H]1N[C@@H]1F>>N[C@@H](C=O)[C@H](F)S  -19.2 ± 0.5
C/C=C/C=N/C.CC(O)(C(=O)Cl)N1OS1>>C=N[C@@H](/C=C/C)[C@](O)(Cl)[C@](C)(O)N1OS1  -6.9 ± 1.1
C/C=C/C=N/C.CC(O)(C(=O)Cl)N1OS1>>CC[C@@H](/C=N/C)O[C@@](C)(C(=O)Cl)N1OS1  -10.8 ± 1.1